Calculated reactions and barriers (gas phase, no zero-point energy; reactants and products apart; closed-shell steps only; ±0.03 eV)

CC(=O)C#CO[Si:1]1([OH:2])C[CH2:3]1>>CC(=O)C#CO[Si:1](C[CH3:3])=[O:2]
broken Si1-C3, O2-H4; formed C3-H4
activation energy 2.22 eV   reaction energy -0.20 eV

O=[C:2]([CH3:1])[C:3]#CO[Si]1(O)CC1>>O=[C:2]=[C:3]([C]O[Si]1(O)CC1)[CH3:1]
broken C1-C2; formed C1-C3
activation energy 2.63 eV   reaction energy +0.61 eV

* * *

CC/C(=C/S)[CH:1]([NH2:2])[NH2:3]>>CC/C(=C/S)[CH:1]=[NH:3].[NH3:2]
broken C1-N2, N3-H4; formed N2-H4
activation energy 2.43 eV   reaction energy +0.37 eV

* * *

N1SC1O[CH:4]=[CH2:3].SC1C/[C:2]1=N\[CH3:1]>>S[C@@H]1C[C@:2]1(N=[CH2:1])[CH2:3][CH2:4]O[C@@H]1NS1
broken C1-H5; formed C2-C3, H5-C4
activation energy 1.22 eV   reaction energy -1.47 eV

N1SC1O[CH:4]=[CH2:3].SC1C/[C:2]1=N\[CH3:1]>>S[C@@H]1C[C@@:2]1(N=[CH2:1])[C@@H:4](O[C@@H]1NS1)[CH3:3]
broken C1-H5; formed C2-C4, H5-C3
activation energy 1.39 eV   reaction energy -1.46 eV

C/[N:1]=C1/C(S)[CH2:2]1.N1SC1O[CH:4]=[CH2:3]>>C[N:1](C1=[CH:2][C@H]1S)[C@@H:4](O[C@H]1NS1)[CH3:3]
broken C2-H5; formed N1-C4, H5-C3
activation energy 2.09 eV   reaction energy -0.63 eV

* * *

FC1=C2CO[CH:1]2[NH:2]1>>FC(C1=[CH:1]OC1)=[NH:2]
broken C1-N2
activation energy 0.39 eV   reaction energy -1.97 eV